N#CC1=CC(=O)C=CC1=O with 6 partners: lowest calculated barriers found (gas phase, electronic energies; relative to separate molecules; machine-learned potential, ±4 kJ/mol)

| partner | products | barrier (kJ/mol) | reaction energy (kJ/mol) |
|---|---|---|---|
| 1,3-butadiene | N#C[C@@]12CC=CC[C@@H]1C(=O)C=CC2=O | 58 | -167 |
| vinyl alcohol | N#CC1=CC(O)(CC=O)C=CC1=O | 61 | -83 |
| pyridine | N#C[C@@]12C(=O)C=CC(=O)[C@@H]1[C@H]1C=C[C@@H]2N=C1 | 97 | 1 |
| hydrogen bromide | N=C=C1C(=O)C=CC(=O)C1Br | 141 | 19 |
| dimethylamine | CN(C)C1(C#N)CC(=O)C=CC1=O | 155 | -65 |
| hydroxylamine | N#CC1=CC(=O)C(NO)CC1=O | 162 | -69 |